Calculated relative energies of isomers, kJ/mol (gas phase, electronic energies; best shapes found; ±2 kJ/mol)

C=C1O[C@@H](C)[C@H](Cl)[C@@]1(C)OC  0
COC1=C(Cl)C(C)OCCC1  27
C=CO[C@@H](C)[C@H](Cl)C(=C)OC  73

---

C[C@@]1(Cl)CC[C@@H](O)C1  0
CC(C)(Cl)CCC=O  22
CCC(C)(Cl)CC=O  30
CCC(C)(Cl)/C=C/O  65